Addition, calculated barrier and reaction energy (gas phase, no zero-point energy; relative to the pair in contact)

barrier, reaction energy in kcal/mol
COC/C=C\C=O.[C-]#N → COC/C=C\C([O-])C#N: 5.9 ± 0.6, -1.1 ± 0.6
C=C/C=C/C=O.C[O-] → COC/C=C/C=C\[O-]: 9.3 ± 0.3, -27.5 ± 0.3
O=C/C=C/c1ccccc1.[F-] → [O-]/C=C/C(F)c1ccccc1: 9.5 ± 0.8, 4.0 ± 0.8
NC/C=C/C=O.[C-]#N → [C-]#[N+]C(/C=C\[O-])CN: 18.4 ± 0.6, 4.3 ± 0.6
C=CC=O.C=[NH2+] → C=[NH+]C/C=C\O: 23.4 ± 0.4, -11.4 ± 0.4
O=C/C=C\C(=O)O.O=N[O-] → O=NOC(/C=C\[O-])C(=O)O: 9.3 ± 0.8, 2.7 ± 0.8
C#CC/C=C/C=O.C[S-] → CS/C=[C-]\C/C=C/C=O: 14.6 ± 0.6, 8.8 ± 0.6
CC#C/C=C\C=O.O=[N+]=O → C=C=C(/C=C\C=O)[N+](=O)O: 11.9 ± 0.7, -22.3 ± 0.7
CC(=O)N/C=C\C=O.[C-]#N → CC(=O)N[CH-]C(C#N)C=O: 34.9 ± 0.7, 29.4 ± 0.7
O=C/C=C/CF.O=P([O-])(O)O → O=P([O-])(O)OC(O)/C=C/CF: 14.2 ± 0.8, 0.6 ± 0.8